[1,3] hydrogen shift, calculated barrier and reaction energy (electronic energies, gas phase; closed-shell steps only)

barrier, reaction energy in eV
- CS(=O)(=O)CC(=O)O → C=S(=O)(O)CC(=O)O: 2.80 ± 0.02, 1.93 ± 0.02
- NN=C=C=C(N)Br → N=C(Br)C=C=NN: 1.96 ± 0.02, -0.79 ± 0.02
- O=C(O)Cc1ccco1 → OC(O)=Cc1ccco1: 3.21 ± 0.02, 0.79 ± 0.02
- NC(=O)/C=C\CO → N=C(O)/C=C\CO: 2.05 ± 0.02, 0.60 ± 0.02
- O=C(O)CCl → OC(O)=CCl: 3.10 ± 0.02, 1.09 ± 0.02
- CC(S)N(C)SC1=NC1 → CC([S-])[NH+](C)SC1=NC1: 1.68 ± 0.03, 1.11 ± 0.03
- CCC(=O)C(N)F → CC/C(O)=C(/N)F: 3.26 ± 0.02, 0.49 ± 0.02
- CC(=O)S[C@@]1(O)C[C@H]1CC=S → C=C(O)S[C@@]1(O)C[C@H]1CC=S: 3.05 ± 0.03, 0.91 ± 0.03
- CC1=N[C@@](F)(Cl)C2=C[C@H]21 → C=C1N[C@@](F)(Cl)C2=C[C@@H]12: 3.15 ± 0.03, 0.20 ± 0.03
- CCNC(=O)COC → CCN/C(O)=C\OC: 3.01 ± 0.02, 1.25 ± 0.02